Isomers, calculated energies in eV (gas phase, electronic energies; best shapes found; machine-learned potential, ±0.02 eV)

CCC1BCC=CC1 < C=CCCB/C=C\C < BC/C=C\C=C\CC < B=C/C=C\CCCC
0.00, 0.74, 0.90, 1.87